Calculated reactions (gas phase, no zero-point energy; relative to separate molecules; ±0.7 kcal/mol)

reaction, barrier (kcal/mol)
BC.COC(=O)OCCF>>CBOCCF.COC=O  18
BC.COC(=O)OCCF>>C=CF.C[BH2-]O/C(O)=[O+]/C  42
BC.COC(=O)OCCF>>CBOC(=O)OC.CCF  48
BC.COC(=O)OCCF>>C.CBOC(=O)OCCF  50
NCOC(=O)C1=CCC1[SiH3]>>C=C/C(=C\[SiH3])C(=O)OCN  32
NCOC(=O)C1=CCC1[SiH3]>>C=N.O=C(O)C1=CCC1[SiH3]  40
NCOC(=O)C1=CCC1[SiH3]>>NCOC(=O)[C@@]12CC[C@@H]1[SiH2]2  56
NCOC(=O)C1=CCC1[SiH3]>>NC=O.O=C=C1CCC1[SiH3]  64
NCOC(=O)C1=CCC1[SiH3]>>NCO[C@@H]1O[SiH2][C@H]2CC=C12  68
NCOC(=O)C1=CCC1[SiH3]>>NCO[SiH2]C1CC=C1C=O  68